Loss of ketene, calculated barrier (gas phase, no zero-point energy; closed-shell steps only; ±0.03 eV)

barrier in eV
C=C(C)C(N)(O)CCC(C)=O>>C=C(C)C(N)(O)CC.C=C=O  4.17
C=C(C)P(CCC)C(C)=O>>C=C=O.CCCP=C(C)C  2.46
COP(OC)OCNC(C)=O>>C=C=O.COP(OC)OCN  3.33
C#COC(Cl)CCC>>C=C=O.CC/C=C/Cl  1.51
CCCC(N)(O)OC(C)=O>>C=C=O.CCCC(N)(O)O  3.36
COP(OC)OCOC(C)=O>>C=C=O.COP(OC)OCO  3.47